O=S=O with 19 partners: lowest calculated barriers found (gas phase, electronic energies; relative to separate molecules; closed-shell steps only; from a machine-learned potential)

dimethylborane: CB(C)O[SH]=O, barrier 15 ± 2 kJ/mol, ΔE -110 ± 2 kJ/mol
acetic acid: CC(=O)OS(=O)O, barrier 38 ± 2 kJ/mol, ΔE +24 ± 2 kJ/mol
vinyl alcohol: O=CCS(=O)O, barrier 43 ± 2 kJ/mol, ΔE -10 ± 2 kJ/mol
nitric acid: O=[N+]([O-])OS(=O)O, barrier 56 ± 2 kJ/mol, ΔE +35 ± 2 kJ/mol
hydroxyborane: O=S1O[BH2-][OH+]1, barrier 61 ± 2 kJ/mol, ΔE +55 ± 1 kJ/mol
methyl azide: CN1N=NOS1=O, barrier 76 ± 2 kJ/mol, ΔE +73 ± 2 kJ/mol
dimethylamine: CN(C)S(=O)O, barrier 82 ± 2 kJ/mol, ΔE -6 ± 2 kJ/mol
boron trifluoride: O=S(F)OB(F)F, barrier 88 ± 2 kJ/mol, ΔE +43 ± 2 kJ/mol
hydrazoic acid: O=S1NN=NO1, barrier 94 ± 2 kJ/mol, ΔE +90 ± 2 kJ/mol
hydroxylamine: O=S(O)NO, barrier 98 ± 1 kJ/mol, ΔE +15 ± 2 kJ/mol
hydrogen bromide: O=S(O)Br, barrier 98 ± 1 kJ/mol, ΔE -1 ± 2 kJ/mol
methanethiol: CSS(=O)O, barrier 103 ± 1 kJ/mol, ΔE -1 ± 2 kJ/mol
phosphaethene: O=S12=[PH](C1)O2, barrier 104 ± 2 kJ/mol, ΔE -52 ± 1 kJ/mol
ethanol: CCOS(=O)O, barrier 104 ± 2 kJ/mol, ΔE -6 ± 2 kJ/mol
furan: O=S1OC2C=CC1O2, barrier 106 ± 2 kJ/mol, ΔE +89 ± 2 kJ/mol
methyl hydroperoxide: COOS(=O)O, barrier 119 ± 2 kJ/mol, ΔE -6 ± 2 kJ/mol
imidazole: O=S1OC2C=NC1N2, barrier 122 ± 2 kJ/mol, ΔE +118 ± 2 kJ/mol
hydrogen cyanide: O=S12=NC1O2, barrier 197 ± 1 kJ/mol, ΔE +81 ± 1 kJ/mol
trimethylamine: COS(=O)N(C)C, barrier 237 ± 2 kJ/mol, ΔE +24 ± 2 kJ/mol